Computed reactions, easiest found (electronic energies, gas phase; products apart; from a machine-learned potential, ±0.5 kcal/mol)

{
  "reactant": "NCCC(=O)CCO",
  "reactions_kcal_mol": [
    {
      "product": "C=C(O)CCN.C=O",
      "barrier": 40.4,
      "reaction_energy": 32.8,
      "type": "loss of formaldehyde"
    },
    {
      "product": "C=C(O)CCO.C=N",
      "barrier": 46.8,
      "reaction_energy": 34.9
    },
    {
      "product": "NC/C=C(\\O)CCO",
      "barrier": 51.9,
      "reaction_energy": 7.3
    },
    {
      "product": "NCCC1(O)CCO1",
      "barrier": 55.2,
      "reaction_energy": 12.6
    },
    {
      "product": "NCC/C(O)=C/CO",
      "barrier": 72.2,
      "reaction_energy": 11.6,
      "type": "[1,3] hydrogen shift"
    },
    {
      "product": "C=O.CC(=O)CCN",
      "barrier": 99.8,
      "reaction_energy": 20.4,
      "type": "loss of formaldehyde"
    }
  ]
}


{
  "reactant": "CC(=O)CC(O)S",
  "reactions_kcal_mol": [
    {
      "product": "C=C(C)O.OC=S",
      "barrier": 35.2,
      "reaction_energy": 22.0
    },
    {
      "product": "CC(=O)CC=S.O",
      "barrier": 35.9,
      "reaction_energy": 15.4,
      "type": "loss of water"
    },
    {
      "product": "C=C(C)O.O=CS",
      "barrier": 36.9,
      "reaction_energy": 21.0
    },
    {
      "product": "C[C@@]1(O)C[C@@H](O)S1",
      "barrier": 44.2,
      "reaction_energy": 8.1
    },
    {
      "product": "CC(=O)CC=O.S",
      "barrier": 50.5,
      "reaction_energy": 14.6,
      "type": "loss of hydrogen sulfide"
    },
    {
      "product": "C[C@@]1(O)C[C@H](S)O1",
      "barrier": 53.7,
      "reaction_energy": 13.3
    },
    {
      "product": "CC(=O)/C=C/O.S",
      "barrier": 60.2,
      "reaction_energy": 17.2,
      "type": "loss of hydrogen sulfide"
    },
    {
      "product": "C/C(O)=C/C(O)S",
      "barrier": 60.2,
      "reaction_energy": 8.7
    },
    {
      "product": "CC(C)=O.OC=S",
      "barrier": 80.8,
      "reaction_energy": 11.0,
      "type": "loss of acetone"
    }
  ]
}


{
  "reactant": "O=C(CCl)CC(O)S",
  "reactions_kcal_mol": [
    {
      "product": "C=C(O)CCl.O=CS",
      "barrier": 36.4,
      "reaction_energy": 19.2
    },
    {
      "product": "C=C(O)CCl.OC=S",
      "barrier": 37.9,
      "reaction_energy": 20.1
    },
    {
      "product": "O.O=C(CCl)CC=S",
      "barrier": 41.1,
      "reaction_energy": 15.0,
      "type": "loss of water"
    },
    {
      "product": "O=CCC(=O)CCl.S",
      "barrier": 49.9,
      "reaction_energy": 13.1,
      "type": "loss of hydrogen sulfide"
    },
    {
      "product": "O[C@@]1(CCl)C[C@H](S)O1",
      "barrier": 55.7,
      "reaction_energy": 11.1
    },
    {
      "product": "O/C(=C/Cl)CC(O)S",
      "barrier": 67.8,
      "reaction_energy": 9.6,
      "type": "[1,3] hydrogen shift"
    },
    {
      "product": "CC(=O)CCl.OC=S",
      "barrier": 78.2,
      "reaction_energy": 10.0
    }
  ]
}


{
  "reactant": "O=C(O)CCC(=O)CCO",
  "reactions_kcal_mol": [
    {
      "product": "O=C1CCC(O)(CCO)O1",
      "barrier": 50.5,
      "reaction_energy": -0.2
    },
    {
      "product": "OC/C=C1/CCC(O)(O)O1",
      "barrier": 53.7,
      "reaction_energy": 20.9
    },
    {
      "product": "CCO.O=C1CCC(=O)O1",
      "barrier": 76.7,
      "reaction_energy": 8.2,
      "type": "loss of ethanol"
    },
    {
      "product": "O.O=C=CCC(=O)CCO",
      "barrier": 79.1,
      "reaction_energy": 41.5,
      "type": "loss of water"
    },
    {
      "product": "CCC(=O)O.O=C1CCO1",
      "barrier": 90.5,
      "reaction_energy": 14.2
    }
  ]
}


{
  "reactant": "C#CC(O)CC(=O)CC=O",
  "reactions_kcal_mol": [
    {
      "product": "O=C1CC(O)=C=CC(O)C1",
      "barrier": 48.2,
      "reaction_energy": -5.0
    },
    {
      "product": "C#CC(O)C/C(O)=C/C=O",
      "barrier": 59.2,
      "reaction_energy": -3.3,
      "type": "[1,3] hydrogen shift"
    },
    {
      "product": "C#CC(O)CC(=O)/C=C/O",
      "barrier": 60.5,
      "reaction_energy": 2.2,
      "type": "[1,3] hydrogen shift"
    },
    {
      "product": "O=CCC1CC(O)=C=CO1",
      "barrier": 69.2,
      "reaction_energy": 15.4
    },
    {
      "product": "C#CC(O)/C=C(\\O)CC=O",
      "barrier": 71.3,
      "reaction_energy": 9.0,
      "type": "[1,3] hydrogen shift"
    },
    {
      "product": "C=C1OC1CC(=O)CC=O",
      "barrier": 76.4,
      "reaction_energy": 3.7
    },
    {
      "product": "C#CC=O.CC(=O)CC=O",
      "barrier": 94.1,
      "reaction_energy": 16.9
    }
  ]
}


{
  "reactant": "CCC(O)CC(C)=O",
  "reactions_kcal_mol": [
    {
      "product": "C=C(C)O.CCC=O",
      "barrier": 39.7,
      "reaction_energy": 26.8
    },
    {
      "product": "CC/C=C/C(C)=O.O",
      "barrier": 62.8,
      "reaction_energy": 14.2,
      "type": "loss of water"
    },
    {
      "product": "C=C(O)CC(O)CC",
      "barrier": 71.9,
      "reaction_energy": 12.2,
      "type": "[1,3] hydrogen shift"
    },
    {
      "product": "C/C=C/CC(C)=O.O",
      "barrier": 72.5,
      "reaction_energy": 16.2,
      "type": "loss of water"
    },
    {
      "product": "C/C=C\\CC(C)=O.O",
      "barrier": 77.9,
      "reaction_energy": 17.1,
      "type": "loss of water"
    },
    {
      "product": "C.CCC1CC(=O)O1",
      "barrier": 86.6,
      "reaction_energy": 10.8,
      "type": "loss of methane"
    },
    {
      "product": "CC(C)=O.CCC=O",
      "barrier": 90.3,
      "reaction_energy": 15.8,
      "type": "loss of acetone"
    },
    {
      "product": "C=C=O.CCC(C)O",
      "barrier": 91.6,
      "reaction_energy": 30.6,
      "type": "loss of ketene"
    },
    {
      "product": "CC.CC(=O)CC=O",
      "barrier": 91.9,
      "reaction_energy": 18.5,
      "type": "loss of ethane"
    }
  ]
}